Computed reactions, easiest found (gas phase, no zero-point energy; relative to the pair in contact; products in contact; closed-shell steps only; from a machine-learned potential)

# CC#[O+].FC(F)(F)Oc1ccc[nH]1
- CC(=O)F.FC(F)=[O+]c1ccc[nH]1: activation energy 73 ± 4 kJ/mol, ΔE 19 ± 4 kJ/mol  (halogen transfer)
# CC#[O+].O=C(O)Cc1ccc[nH]1
- CC(=O)O.[O+]#CCc1ccc[nH]1: activation energy 24 ± 4 kJ/mol, ΔE -72 ± 4 kJ/mol  (substitution at oxygen)
# CC#Cc1ccc[nH]1.[NH4+]
- CC#CC1=[NH+]CC=C1.N: activation energy 55 ± 3 kJ/mol, ΔE 17 ± 3 kJ/mol  (hydrogen transfer between molecules)
# [NH4+].c1c[nH]c(C2CCC2)c1
- C1=C[NH2+]C(C2CCC2)=C1.N: activation energy 46 ± 3 kJ/mol, ΔE 42 ± 3 kJ/mol  (hydrogen transfer between molecules)
- C1=CC(C2CCC2)=[NH+]C1.N: activation energy 54 ± 3 kJ/mol, ΔE 5 ± 3 kJ/mol  (hydrogen transfer between molecules)
- C1=CC(C2CCC2)[NH+]=C1.N: activation energy 67 ± 3 kJ/mol, ΔE -3 ± 3 kJ/mol  (hydrogen transfer between molecules)
# Brc1ccc[nH]1.[NH4+]
- BrC1=[NH+]C=CC1.N: activation energy 57 ± 2 kJ/mol, ΔE 47 ± 2 kJ/mol  (hydrogen transfer between molecules)
- BrC1=[NH+]CC=C1.N: activation energy 58 ± 2 kJ/mol, ΔE 26 ± 2 kJ/mol  (hydrogen transfer between molecules)
- BrC1C=CC=[NH+]1.N: activation energy 66 ± 2 kJ/mol, ΔE 43 ± 2 kJ/mol  (hydrogen transfer between molecules)
# C#CCc1ccc[nH]1.[NH4+]
- C#CCC1=[NH+]CC=C1.N: activation energy 75 ± 3 kJ/mol, ΔE 30 ± 3 kJ/mol  (hydrogen transfer between molecules)
- C=C=CC1C=CC=[NH+]1.N: activation energy 313 ± 3 kJ/mol, ΔE 77 ± 3 kJ/mol
# Fc1ccc[nH]1.[NH4+]
- FC1=[NH+]CC=C1.N: activation energy 48 ± 2 kJ/mol, ΔE 12 ± 2 kJ/mol  (hydrogen transfer between molecules)
- FC1=[NH+]C=CC1.N: activation energy 49 ± 2 kJ/mol, ΔE 38 ± 2 kJ/mol  (hydrogen transfer between molecules)
# CC(C)(C)c1ccc[nH]1.[NH4+]
- CC(C)(C)C1C=CC=[NH+]1.N: activation energy 64 ± 3 kJ/mol, ΔE 28 ± 3 kJ/mol  (hydrogen transfer between molecules)
# FC(F)(F)c1ccc[nH]1.[N-]=[N+]=[N-]
- FC(F)(F)[C@]12N=N[N-][C@H]1C=CN2: activation energy 194 ± 4 kJ/mol, ΔE 93 ± 4 kJ/mol  ([3+2] cycloaddition)
- N#N.[NH-]n1cccc1C(F)(F)F: activation energy 228 ± 4 kJ/mol, ΔE 12 ± 4 kJ/mol
- [N-]=N/N=C/C=C\C(=N)C(F)(F)F: activation energy 330 ± 4 kJ/mol, ΔE 211 ± 4 kJ/mol
# CN(C)c1ccc[nH]1.[Br-]
- CN(C)C1=NCC=C1.[Br-]: activation energy 179 ± 3 kJ/mol, ΔE 66 ± 3 kJ/mol  (hydrogen shift, carried by another molecule)
- CBr.C[N-]c1ccc[nH]1: activation energy 263 ± 3 kJ/mol, ΔE 250 ± 3 kJ/mol  (substitution at carbon)
- Brc1ccc[n-]1.CNC: activation energy 423 ± 3 kJ/mol, ΔE 175 ± 3 kJ/mol
# CP(C)c1ccc[nH]1.[Br-]
- C/P=c1\[cH-]cc[nH]1.CBr: activation energy 239 ± 3 kJ/mol, ΔE 228 ± 3 kJ/mol  (substitution at carbon)
- CP(C)Br.[c-]1ccc[nH]1: activation energy 352 ± 3 kJ/mol, ΔE 266 ± 3 kJ/mol  (substitution at phosphorus)
# CC(=O)Oc1ccc[nH]1.[Br-]
- CC(=O)OC1=NC=CC1.[Br-]: activation energy 157 ± 3 kJ/mol, ΔE 57 ± 3 kJ/mol  (hydrogen shift, carried by another molecule)
- Brc1ccc[nH]1.CC(=O)[O-]: activation energy 255 ± 4 kJ/mol, ΔE 71 ± 3 kJ/mol  (substitution at carbon)
- CC(=O)O/C(Br)=C/C=C\[NH-]: activation energy 375 ± 3 kJ/mol, ΔE 283 ± 3 kJ/mol
- CC(=O)O/C([NH-])=C/C=C\Br: activation energy 411 ± 9 kJ/mol, ΔE 228 ± 3 kJ/mol